Calculated reactions (electronic energies, gas phase; relative to separate molecules; closed-shell steps only; from a machine-learned potential)

{
 "reactant": "CC(=O)OCOC(=O)CC1CC1",
 "reactions_kcal_mol": [
  {
   "product": "C=O.CC(=O)OC(=O)CC1CC1",
   "barrier": 42.9,
   "error": 0.5,
   "type": "loss of formaldehyde"
  },
  {
   "product": "C/C=C/CC(=O)OCOC(C)=O",
   "barrier": 69.7,
   "error": 2.1
  },
  {
   "product": "C=C(O)OCOC(=O)CC1CC1",
   "barrier": 74.2,
   "error": 0.5,
   "type": "[1,3] hydrogen shift"
  },
  {
   "product": "CC(=O)OCO/C(O)=C\\C1CC1",
   "barrier": 74.8,
   "error": 0.5,
   "type": "[1,3] hydrogen shift"
  }
 ]
}


{
 "reactant": "COC(=O)CC(C)C",
 "reactions_kcal_mol": [
  {
   "product": "C=C(O)OC.C=CC",
   "barrier": 71.8,
   "error": 0.3,
   "type": "loss of propene"
  },
  {
   "product": "CC(C)C=C=O.CO",
   "barrier": 77.2,
   "error": 0.3,
   "type": "loss of methanol"
  },
  {
   "product": "CO/C(O)=C/C(C)C",
   "barrier": 79.1,
   "error": 0.3,
   "type": "[1,3] hydrogen shift"
  },
  {
   "product": "CC(C)CC1(O)CO1",
   "barrier": 91.4,
   "error": 0.3
  },
  {
   "product": "COC1(O)CC1(C)C",
   "barrier": 95.3,
   "error": 0.3
  },
  {
   "product": "C=O.CC(C)C[C]O",
   "barrier": 106.9,
   "error": 0.3,
   "type": "loss of formaldehyde"
  },
  {
   "product": "COC(=O)C(C)(C)C",
   "barrier": 130.3,
   "error": 0.4
  }
 ]
}


{
 "reactant": "C=CO.CC#CCOC(C)=O",
 "reactions_kcal_mol": [
  {
   "product": "CC(=O)OC/C=C(\\C)CC=O",
   "barrier": 27.7,
   "error": 0.4,
   "type": "addition"
  },
  {
   "product": "C=C=C(COC(C)=O)C(C)O",
   "barrier": 35.0,
   "error": 0.4,
   "type": "addition"
  },
  {
   "product": "CC(=O)OC=C=C(C)C(C)O",
   "barrier": 38.0,
   "error": 0.4,
   "type": "addition"
  },
  {
   "product": "C=COC(C)=O.CC#CCO",
   "barrier": 44.1,
   "error": 0.4
  },
  {
   "product": "C=CO/C(C)=C/COC(C)=O",
   "barrier": 53.0,
   "error": 0.4,
   "type": "addition"
  },
  {
   "product": "C=CO/C(=C/C)COC(C)=O",
   "barrier": 54.6,
   "error": 0.4,
   "type": "addition"
  }
 ]
}